Easiest reactions found, calculated (gas phase, no zero-point energy; products apart; from a machine-learned potential, ±0.8 kcal/mol)

Reactions of CSC(C)=C1OC(C)(C)O1
- CC(C)=O.CSC(C)=C=O: reaction energy 2 kcal/mol, barrier 39 kcal/mol  (retro-[2+2] cycloaddition)


Reactions of C=N[C@]1(C)CO[C@@H](N)C(=C)S1
- C/C1=N\CCC(=S)C(N)OC1: reaction energy 7 kcal/mol, barrier 44 kcal/mol  ([3,3] sigmatropic shift)
- C=NC(C)(CO)SC(=C)C=N: reaction energy 13 kcal/mol, barrier 56 kcal/mol
- C=CSC(C)(COC=N)N=C: reaction energy 12 kcal/mol, barrier 83 kcal/mol